Lowest calculated barriers found (gas phase, electronic energies; relative to separate molecules; from a machine-learned potential, ±4 kJ/mol)

Start: CC(=O)c1nnc[nH]1.CC1NC1(F)F

| product | barrier (kJ/mol) | reaction energy (kJ/mol) | kind |
|---|---|---|---|
| C[C@H]1N([C@@](C)([O-])c2[nH]nc[nH+]2)C1(F)F | 133 | +78 | addition |